Partners for CN(C)C1=CCC1: lowest computed barriers found (gas phase, no zero-point energy; reactants and products apart; closed-shell steps only; machine-learned potential, ±0.03 eV)

| partner | products | barrier (eV) | reaction energy (eV) |
|---|---|---|---|
| hydrogen chloride | CN(C)C1(Cl)CCC1 | 0.02 | -1.02 |
| formic acid | CN(C)C1(OC=O)CCC1 | 0.22 | -0.75 |
| ozone | [CH2-]/[N+](C)=C1/CCC1OOO | 0.23 | -0.85 |
| acetic acid | CC(=O)OC1(N(C)C)CCC1 | 0.31 | -0.73 |
| hydrogen fluoride | CN(C)C1(F)CCC1 | 0.73 | -0.84 |
| methanethiol | CSC1(N(C)C)CCC1 | 0.94 | -0.89 |
| 2-methoxybutadiene | COC1=CC[C@]2(N(C)C)CC[C@@H]2C1 | 1.17 | -1.67 |
| water | CN(C)C1(O)CCC1 | 1.48 | -0.70 |
| hydrogen peroxide | CNC.OOC1=CCC1 | 1.99 | +0.28 |